Calculated relative energies of isomers, kcal/mol (gas phase, electronic energies; best shapes found; ±0.6 kcal/mol)

C[C@H]1O[SiH2][C@@H](C)[C@H](S)O1 < CC(=O)O[C@@H](S)[C@H](C)[SiH3] < C=C(O)O[C@@H](S)[C@H](C)[SiH3]
0, 20, 48